Lowest calculated barriers found (electronic energies, gas phase; products apart)

From COC#CC1=CCCP1
→ CC(=C=O)C1=CCCP1: ΔE -175 ± 3 kJ/mol; activation energy 215 ± 9 kJ/mol  ([1,3] shift of a group)
→ COC#C[C@H]1[C@@H]2CCP12: ΔE 63 ± 3 kJ/mol; activation energy 239 ± 9 kJ/mol
→ COC#CC1=PCCC1: ΔE -14 ± 3 kJ/mol; activation energy 337 ± 9 kJ/mol  ([1,3] hydrogen shift)

From C#COCBO
→ C=C1OBCO1: ΔE -152 ± 2 kJ/mol; activation energy 184 ± 2 kJ/mol
→ B1CO1.C#CO: ΔE 182 ± 2 kJ/mol; activation energy 289 ± 2 kJ/mol
→ C#COB(C)O: ΔE -217 ± 2 kJ/mol; activation energy 325 ± 2 kJ/mol

From COP(=O)(O)OCc1ccco1
→ C=C1OC=CC1OP(=O)(O)OC: ΔE 66 ± 4 kJ/mol; activation energy 169 ± 4 kJ/mol  ([3,3] sigmatropic shift)
→ COP1(=O)OCC2(CC=CO2)O1: ΔE 27 ± 4 kJ/mol; activation energy 184 ± 4 kJ/mol
→ COP12(O)OCC13C=CC(O3)O2: ΔE 243 ± 4 kJ/mol; activation energy 294 ± 4 kJ/mol
→ CO[PH](=O)O.O=Cc1ccco1: ΔE 152 ± 4 kJ/mol; activation energy 372 ± 4 kJ/mol

From C/C(=C\N)C(C)(S)Br
→ C/C(S)=C(/C)C(N)Br: ΔE -5 ± 2 kJ/mol; activation energy 74 ± 2 kJ/mol  ([1,3] shift of a group)
→ Br.CC(=S)/C(C)=C/N: ΔE 32 ± 2 kJ/mol; activation energy 83 ± 2 kJ/mol  (loss of hydrogen bromide)
→ CC(=S)[C@H](C)[C@H](N)Br: ΔE -21 ± 2 kJ/mol; activation energy 184 ± 2 kJ/mol
→ C[C@@]1(Br)S[C@]1(C)CN: ΔE 5 ± 2 kJ/mol; activation energy 226 ± 9 kJ/mol
→ C[C@H](C=N)[C@](C)(S)Br: ΔE 4 ± 2 kJ/mol; activation energy 272 ± 2 kJ/mol  ([1,3] hydrogen shift)

From C=NC1(CN)NC1(C)C
→ C=N[C-](CN)[NH+]=C(C)C: ΔE 61 ± 3 kJ/mol; activation energy 178 ± 3 kJ/mol  (ring opening)
→ CC1(C)CN=C(CN)N1: ΔE -153 ± 3 kJ/mol; activation energy 200 ± 3 kJ/mol  ([1,3] shift of a group)
→ C=C(C)N/C(CN)=N/C: ΔE -68 ± 3 kJ/mol; activation energy 248 ± 3 kJ/mol
→ C/N=C1/NC1(C)C.C=N: ΔE 122 ± 3 kJ/mol; activation energy 257 ± 3 kJ/mol
→ C/N=C(/CN)N=C(C)C: ΔE -83 ± 3 kJ/mol; activation energy 309 ± 3 kJ/mol
→ CC/N=C(/CN)C(C)=N: ΔE -62 ± 3 kJ/mol; activation energy 332 ± 3 kJ/mol
→ C=N.CC1(C)N=C1CN: ΔE 113 ± 3 kJ/mol; activation energy 418 ± 3 kJ/mol

From C#C[C@](C=O)(N=O)[C@H](C)CC
→ C=C=C(C=O)N=O.C=CCC: ΔE 87 ± 3 kJ/mol; activation energy 219 ± 3 kJ/mol